Easiest calculated reactions found for S=C=NCc1ccc(Cl)cc1, by partner (gas phase, electronic energies; relative to separate molecules; machine-learned potential, ±0.9 kcal/mol)

borane: BC1C=C(CN=C=S)CC=C1Cl, barrier 38.1 kcal/mol, ΔE -2.5 kcal/mol
silane: [SiH3]N(C=S)Cc1ccc(Cl)cc1, barrier 36.6 kcal/mol, ΔE -32.4 kcal/mol
methanethiol: CSC(=S)NCc1ccc(Cl)cc1, barrier 31.4 kcal/mol, ΔE -19.9 kcal/mol
hydroxylamine: NOC(=S)NCc1ccc(Cl)cc1, barrier 34.1 kcal/mol, ΔE -18.4 kcal/mol
hydrogen bromide: S=C(Br)NCc1ccc(Cl)cc1, barrier 19.2 kcal/mol, ΔE -11.0 kcal/mol
cyclopentadiene: S=C=NCC1=CC=C(Cl)[C@H]2[C@@H]1[C@H]1C=C[C@@H]2C1, barrier 28.9 kcal/mol, ΔE -0.3 kcal/mol